Lowest calculated barriers found (gas phase, electronic energies; reactants and products apart; closed-shell steps only; ±0.7 kcal/mol)

reactant: CCC(C)(C)C(F)C#N
product: C=C(C)CC.N=C=CF
barrier: 75.9 kcal/mol
reaction energy: 58.2 kcal/mol

reactant: CCC(C)(C)C(F)C#N
product: CC=C(C)C.N=C=CF
barrier: 75.9 kcal/mol
reaction energy: 57.2 kcal/mol

reactant: CCC(C)(C)C(F)C#N
product: CCC(C)(C)C1(F)C=N1
barrier: 85.1 kcal/mol
reaction energy: 33.2 kcal/mol

reactant: CCC(C)(C)C(F)C#N
product: CC1(C)CCC(=N)C1F
barrier: 93.5 kcal/mol
reaction energy: -4.0 kcal/mol

reactant: CCC(C)(C)C(F)C#N
product: CC1(C)CCN[C]C1F
barrier: 94.6 kcal/mol
reaction energy: 35.5 kcal/mol

reactant: CCC(C)(C)C(F)C#N
product: [C-]#[N+]C(C)(C)C(F)CC
barrier: 97.8 kcal/mol
reaction energy: 13.9 kcal/mol

reactant: CCC(C)(C)C(F)C#N
product: [C-]#[N+][C@](C)(CC)[C@H](C)F
barrier: 98.5 kcal/mol
reaction energy: 14.2 kcal/mol

reactant: CCC(C)(C)C(F)C#N
product: CC[C@]1(C)CC(=N)[C@H]1F
barrier: 101.8 kcal/mol
reaction energy: 16.8 kcal/mol

reactant: CO[C@H](F)[C@H](C)N(O)C(C)C
product: CO/C=C(\C)N(O)C(C)C.F
barrier: 57.3 kcal/mol
reaction energy: 18.7 kcal/mol

reactant: CO[C@H](F)[C@H](C)N(O)C(C)C
product: CO[C@H](F)[C@H](C)N=C(C)C.O
barrier: 59.8 kcal/mol
reaction energy: -28.6 kcal/mol

reactant: CO[C@H](F)[C@H](C)N(O)C(C)C
product: C=CC(F)OC.CC(C)NO
barrier: 73.4 kcal/mol
reaction energy: 22.5 kcal/mol

reactant: CO[C@H](F)[C@H](C)N(O)C(C)C
product: C=CC.CO[C@H](F)[C@H](C)NO
barrier: 79.2 kcal/mol
reaction energy: 20.4 kcal/mol

reactant: CO[C@H](F)[C@H](C)N(O)C(C)C
product: CCC.CO[C@H](F)[C@H](C)N=O
barrier: 105.5 kcal/mol
reaction energy: 24.3 kcal/mol

reactant: CC(S)N1OS1.CC1OBSS1
product: C[C@H]1OBON([C@@H](C)S)SSS1
barrier: 7.2 kcal/mol
reaction energy: -60.4 kcal/mol